Calculated reactions, lowest barriers found (gas phase, electronic energies; reactants and products apart; closed-shell steps only)

reaction, barrier, reaction energy (kJ/mol)
C=CN(C)C.COC(=O)C1CO1>>CO/C(OC(C)N(C)C)=C1\CO1,198 ± 4,100 ± 4
C=CN(C)C.COC(=O)C1CO1>>COC(=O)[C@H]1CC[C@@H](N(C)C)O1,225 ± 4,-199 ± 4
C[C@H]1C[C@@H]1N/C=C\O>>C=C[C@H](C)[C@H](O)C=N,260 ± 2,-59 ± 2
C[C@H]1C[C@@H]1N/C=C\O>>C[C@H]1C[C@@H]1/[NH+]=C\C[O-],281 ± 3,174 ± 2
C[C@H]1C[C@@H]1N/C=C\O>>CC1=CC1.N=CCO,287 ± 2,174 ± 2
C[C@H]1C[C@@H]1N/C=C\O>>C[C@H]1C[C@@H]1NCC=O,291 ± 2,-17 ± 2
C[C@H]1C[C@@H]1N/C=C\O>>CC1CC1.N=CC=O,309 ± 2,46 ± 2
C[C@H]1C[C@@H]1N/C=C\O>>C[C-]1CC1[NH2+]/C=C\O,321 ± 2,313 ± 2
CCC/N=C(/N)F>>CCCN=C=N.F,173 ± 2,71 ± 2
CC(=O)OC1CO1.Oc1ccccc1>>C[C@](O)(Oc1ccccc1)O[C@H]1CO1,155 ± 2,9 ± 2
CC(=O)OC1CO1.Oc1ccccc1>>O=C(C[C@H]1C=CCC=C1O)O[C@H]1CO1,312 ± 3,43 ± 2
C1CSSCO1.ClCN1CCN1>>[S-]SCCOC[N+]1(CCl)CCN1,267 ± 4,119 ± 4
CC1=CC[C@H](O)[C@]1(F)OCCl>>CC1=CCC(O)=C1OCCl.F,217 ± 3,73 ± 3
CC1=CC[C@H](O)[C@]1(F)OCCl>>CC1=CC=CC1(F)OCCl.O,298 ± 3,69 ± 3
CC1=CC[C@H](O)[C@]1(F)OCCl>>C=C[C@H](C)[C@](F)(C=O)OCCl,315 ± 3,68 ± 3
CC1=CC[C@H](O)[C@]1(F)OCCl>>C/C(CCC=O)=C(/F)OCCl,331 ± 3,54 ± 3
CC1=CC[C@H](O)[C@]1(F)OCCl>>C[C@]12CC[C@H](O1)[C@]2(F)OCCl,345 ± 3,69 ± 3
COB(C#N)C1(C)C=CN=N1>>COB(C#N)n1nccc1C,12 ± 3,-191 ± 3
COB(C#N)C1(C)C=CN=N1>>COB(C#N)C1C=NN=C1C,52 ± 3,-32 ± 3
COB(C#N)C1(C)C=CN=N1>>COB(C#N)C1=NN=CC1C,169 ± 3,-18 ± 3
COB(C#N)C1(C)C=CN=N1>>COB(C#N)c1ccnn1C,173 ± 3,-120 ± 3
COB(C#N)C1(C)C=CN=N1>>COB(C#N)C1=C(C)N=NC1,308 ± 3,-34 ± 3
C=C(O)SCC.COCSCN>>CCSC(O)CNCSCOC,218 ± 4,-65 ± 4
CP(C)C1CO1.O=CO>>CP(C)C1CO1.O.[C-]#[O+],253 ± 3,38 ± 3
CP(C)C1CO1.O=CO>>C1CO1.CP(C)OC=O,269 ± 3,-22 ± 3
CP(C)C1CO1.O=CO>>CP(C)C(CO)C(=O)O,294 ± 9,-178 ± 3
CP(C)C1CO1.O=CO>>C.CP(OC=O)C1CO1,294 ± 3,-28 ± 3
CP(C)C1CO1.O=CO>>CP(C)C(O)CC(=O)O,309 ± 3,-172 ± 3
CP(C)C1CO1.O=CO>>CP(C)O[C@H](O)[C@H]1CO1,315 ± 3,-47 ± 3
C1CC(C2CO2)C1.CS>>CSC(CO)C1CCC1,189 ± 3,-137 ± 3
C1CC(C2CO2)C1.CS>>CSCC(O)C1CCC1,214 ± 3,-152 ± 3
S=C1SC2CC=C1C2>>[S+]#CC1=CCC([S-])C1,94 ± 9,53 ± 9
S=C1SC2CC=C1C2>>SC1=C2C=CC(C2)S1,249 ± 3,42 ± 3
CP(C)C.c1cc(C2CO2)ccn1>>C=C(O[PH](C)(C)C)c1ccncc1,241 ± 9,-51 ± 4
CP(C)C.c1cc(C2CO2)ccn1>>CP(C)C[C@H]1C=NCC=C1[C@@H]1CO1,299 ± 4,47 ± 4